Lowest calculated barriers found (gas phase, no zero-point energy; reactants and products apart)

CC1=C(N=S)N(C)O1.O/C=C(/F)Cl
→ CC1=C(NSC(F)(Cl)C=O)N(C)O1: barrier 37 ± 9 kJ/mol   ΔE -126 ± 9 kJ/mol
→ CN1O[C@@]2(C)C1=NS[C@@H](O)[C@@]2(F)Cl: barrier 43 ± 9 kJ/mol   ΔE -225 ± 9 kJ/mol

C/C=C(\CN)C(C)(C=O)CF
→ C/C=C1\CN[C@@H](O)[C@@]1(C)CF: barrier 125 ± 3 kJ/mol   ΔE -40 ± 3 kJ/mol
→ C[C@@H]1OC[C@@](C)(CF)/C1=C/N: barrier 282 ± 3 kJ/mol   ΔE -27 ± 3 kJ/mol

C=NCCC(=O)O.C=[N+](C)[O-]
→ C=NCCC1(O)OCN(C)O1: barrier 82 ± 3 kJ/mol   ΔE -23 ± 3 kJ/mol
→ C=NC/C=C(\O)OCN(C)O: barrier 148 ± 3 kJ/mol   ΔE +47 ± 3 kJ/mol
→ C#N.CN(C)OCCC(=O)O: barrier 279 ± 3 kJ/mol   ΔE -47 ± 3 kJ/mol

N[SiH2][C@@]1(N)OCC[C@@H]1O
→ N[SiH2]OC1CCO[C-]1[NH3+]: barrier 208 ± 3 kJ/mol   ΔE +122 ± 3 kJ/mol
→ N=C([SiH2]N)C(O)CCO: barrier 240 ± 3 kJ/mol   ΔE +29 ± 3 kJ/mol
→ N[SiH2]C1(N)C=CCO1.O: barrier 308 ± 3 kJ/mol   ΔE +58 ± 3 kJ/mol
→ CCOC(N)(C=O)[SiH2]N: barrier 357 ± 3 kJ/mol   ΔE +47 ± 3 kJ/mol
→ C=C[C@H](O)[C@](N)(O)[SiH2]N: barrier 361 ± 3 kJ/mol   ΔE +39 ± 3 kJ/mol